Computed activation energies (gas phase, no zero-point energy; relative to separate molecules; from a machine-learned potential)

# C=CCC1C=CCC1.C=COC

| product | barrier (kcal/mol) |
|---|---|
| C=CC[C@@H]1CC=C[C@H]1[C@H](C)OC | 38.9 ± 0.5 |
| COCCC/C=C/C1C=CCC1 | 40.5 ± 0.5 |
| C=CC[C@@H]1CC[C@@H](C(=C)OC)C1 | 61.9 ± 2.1 |

# C=COC.ClC1C=CCC1

| product | barrier (kcal/mol) |
|---|---|
| CO[C@@H](C)[C@@H]1C=CC[C@H]1Cl | 39.1 ± 0.7 |
| CO[C@@H](C)[C@H]1C=CC[C@@H]1Cl | 39.4 ± 0.7 |
| COCCC1C=C(Cl)CC1 | 41.6 ± 0.8 |
| CO[C@@H](C)[C@@H]1C=C[C@@H](Cl)C1 | 87.3 ± 0.7 |

# C=COC.FC1C=CCC1

| product | barrier (kcal/mol) |
|---|---|
| COCCC1C=C(F)CC1 | 43.1 ± 0.7 |
| CO[C@@H](C)[C@@]1(F)C=CCC1 | 88.6 ± 0.8 |
| F[C@@H]1CC[C@@H]2CCOC[C@@H]21 | 90.6 ± 0.7 |